Loss of ketene, calculated (gas phase, no zero-point energy; products apart, ions in contact; closed-shell steps only; from a machine-learned potential, ±2 kJ/mol)

reaction energy, barrier in kJ/mol
- CC(=O)C1C=CC=[NH+]1 → C1=CC[NH+]=C1.C=C=O: 79, 145
- C=C(O)/C=C1/OCC(F)O1 → C=C1OCC(F)O1.C=C=O: 79, 272
- CC(=O)C(C)/C(C)=C(/C)N → C/C=C(\C)C(C)N.C=C=O: 141, 322
- CC(=O)C(=C=O)C(C)C → C=C=O.CC(C)C#CO: 276, 329
- C=C(O)C(CC)OC(=O)CC → C=C=O.CCCOC(=O)CC: 72, 336
- CC(=O)C(C)(C)C[SiH3] → C=C=O.CC(C)C[SiH3]: 119, 377